Easiest reactions found, calculated (electronic energies, gas phase; products apart; ±0.6 kcal/mol)

{"reactant": "C=CC#CNC(C)S", "reactions_kcal_mol": [{"product": "C=CC=C=N.CC=S", "barrier": 29, "reaction_energy": 7}, {"product": "C=CC#CN.CC=S", "barrier": 40, "reaction_energy": 19}, {"product": "C=CC=C=N.C=CS", "barrier": 50, "reaction_energy": 10}, {"product": "CC=C=C=NC(C)S", "barrier": 68, "reaction_energy": 1, "type": "[1,5] hydrogen shift"}, {"product": "C=CC1=CN1C(C)S", "barrier": 71, "reaction_energy": 32}, {"product": "CC1NC#CCCS1", "barrier": 80, "reaction_energy": 3}]}